Isomers by computed energy, kcal/mol (electronic energies, gas phase; best shapes found; machine-learned potential, ±0.5 kcal/mol)

C=CC(=C=S)CBr  0.0
S=C1CC=C1CBr  1.7
S[C@@]12C[C@@H]1/C2=C/Br  34.9
SC1=CC=C1CBr  39.1